Lowest calculated barriers found (gas phase, no zero-point energy; products apart; closed-shell steps only)

Reactions of CCC1(C)CC(=O)N1C

| product | barrier (eV) | reaction energy (eV) |
|---|---|---|
| C=C(C)CC.CN=C=O | 2.20 ± 0.03 | 0.77 ± 0.03 |
| CCC(C)(C=C=O)NC | 3.53 ± 0.03 | 1.03 ± 0.03 |


Reactions of C=C1SCNOC1(O)CC

| product | barrier (eV) | reaction energy (eV) |
|---|---|---|
| C=NOC(O)(CC)C(=C)S | 1.67 ± 0.03 | 0.27 ± 0.03 |
| C=NOC(O)(CC)C(C)=S | 1.84 ± 0.03 | 0.11 ± 0.03 |
| CC/C(O)=C(\C)SCN=O | 1.85 ± 0.03 | 0.55 ± 0.03 |
| CC[C@]12ONCS[C@@]1(C)O2 | 2.39 ± 0.03 | 0.39 ± 0.03 |


Reactions of NN1SC[C@H]2C[C@H]21

| product | barrier (eV) | reaction energy (eV) |
|---|---|---|
| N/N=C1/CC1CS | 2.93 ± 0.02 | 0.41 ± 0.02 |
| C=C1CSN(N)C1 | 3.05 ± 0.09 | -0.24 ± 0.02 |
| N/N=S1/CC2CC21 | 3.15 ± 0.09 | 1.95 ± 0.02 |


Reactions of CCOC(N)(S)OC

| product | barrier (eV) | reaction energy (eV) |
|---|---|---|
| CCOC(=N)OC.S | 1.20 ± 0.02 | 0.19 ± 0.02 |
| CCOC([NH3+])([S-])OC | 1.34 ± 0.02 | 0.74 ± 0.02 |
| CCOC(N)=S.CO | 1.42 ± 0.02 | -0.16 ± 0.02 |
| CCO.COC(N)=S | 1.51 ± 0.02 | -0.17 ± 0.02 |
| CCOC(=N)S.CO | 2.32 ± 0.02 | 0.38 ± 0.02 |


Reactions of C#C/C=C(/OCN)PC

| product | barrier (eV) | reaction energy (eV) |
|---|---|---|
| C#CCC(=O)PC.C=N | 1.53 ± 0.03 | 0.52 ± 0.03 |
| C=C=C/C(OCN)=P/C | 1.60 ± 0.03 | 0.07 ± 0.03 |
| C=C=CC1(OCN)CP1 | 2.76 ± 0.09 | 0.25 ± 0.03 |
| C#C/C=C/OCN.C=P | 3.83 ± 0.09 | 1.35 ± 0.03 |


Reactions of C/N=C(\O)C(C)=S

| product | barrier (eV) | reaction energy (eV) |
|---|---|---|
| CN1C(=O)C1(C)S | 1.60 ± 0.02 | 1.06 ± 0.02 |
| C=C1SC1(O)NC | 2.14 ± 0.02 | 1.17 ± 0.02 |
| C=C(S)/C(O)=N/C | 2.93 ± 0.02 | 0.50 ± 0.02 |
| C=N/C(O)=C(\C)S | 3.08 ± 0.02 | 0.49 ± 0.02 |